Isomers by computed energy, kcal/mol (electronic energies, gas phase; best shapes found; from a machine-learned potential, ±0.6 kcal/mol)

| isomer | energy |
|---|---|
| N/C=C\N=C=CCl | 0.0 |
| N/C=C/N=C=CCl | 2.3 |
| NC1C=N/C1=C\Cl | 4.4 |
| Cl/C=C1\N[C@H]2N[C@@H]12 | 20.1 |
| NC12CN1/C2=C\Cl | 26.6 |
| NC1=CN=C1CCl | 26.7 |

| isomer | energy |
|---|---|
| CC(=S)N(N)/C=C\C=O | 0.0 |
| C=C1SC(O)C=CN1N | 6.1 |
| C=C(S)N(N)/C=C\C=O | 14.2 |
| C=C([S-])/[N+](N)=C\CC=O | 30.0 |

| isomer | energy |
|---|---|
| CC/C(C#N)=C/CO | 0.0 |
| C=CC(O)(C#N)CC | 2.3 |
| CCC1(C#N)CCO1 | 10.4 |
| CCC(=C=N)CC=O | 17.1 |

| isomer | energy |
|---|---|
| C#CC(O)C(=N)CC | 0.0 |
| C=C1NC2(CC2)C1O | 5.1 |
| C#CC(O)C1(N)CC1 | 11.2 |
| C=C1OC1C1(N)CC1 | 12.7 |